Calculated relative energies of isomers, kJ/mol (gas phase, electronic energies; best shapes found; from a machine-learned potential, ±3 kJ/mol)

isomer,energy
C#CC1=C(C)BSC=C1,0
C=C=C1C=CSBC1=C,50
C=C=[B-]1[S+]=CC=C1C=C,71
C#CBS/C=C\C#CC,185
C=C1BC(=C)C1=CC=S,205

---

isomer,energy
C#CC(=S)C(C)COC=O,0
C#C[C@@]1(SC=O)OC[C@@H]1C,93
CC1COC1=C=COC=S,123

---

isomer,energy
C#C/C(C=C)=N\C,0
C#CC(=C=C)NC,86
C#C[C-](C=C)[NH+]=C,95
C=C1C=C=C1NC,171

---

isomer,energy
C=C(C)C1=CC(C)CO1,0
C=C1CC(CC)OC1=C,3
C=C(C)C(=C)O/C=C/C,77